Computed reactions and their energies (gas phase, no zero-point energy; products apart; from a machine-learned potential, ±0.6 kcal/mol)

C=C/C(C)=C(\O)CF
* C/C=C(/C)C(=O)CF, ΔE = -6.8 kcal/mol
* CC1=CCC1(O)CF, ΔE = +8.2 kcal/mol
* C/C=C(\C)C(=O)CF, ΔE = -9.4 kcal/mol
* C=CC(=C)C(=C)O.F, ΔE = +12.0 kcal/mol
* C/C=C(C)\C(O)=C\F, ΔE = +0.8 kcal/mol
* C/C=C(C)\C(O)=C/F, ΔE = +4.8 kcal/mol
* C=CC(C)=C=CF.O, ΔE = +29.8 kcal/mol